Substituent effects on [R]CC=O with methanethiol, calculated (electronic energies, gas phase; reactants and products apart; closed-shell steps only; lowest routes found; machine-learned potential, ±0.02 eV)

R = ethyl: CCCC=O.CS → CCC.CSC=O

R,barrier relative to R = H / eV,reaction energy / eV
aminomethyl,0.02,-0.27
ethyl,-0.08,-0.32
acetyl,-0.21,-0.43
cyclopropyl,0.09,-0.35
bromo,-0.12,-0.42
H,0.00,-0.42
(R = H: 2.80 eV)